[R]C1=CCC1 with cyanomethanide (hydrogen transfer between molecules): calculated barriers against R (gas phase, no zero-point energy; relative to the pair in contact; products in contact; lowest routes found; ±0.7 kcal/mol)

R = chloromethyl: ClCC1=CCC1.[CH2-]C#N → CC#N.ClCC1=CC[CH-]1

R,barrier / kcal/mol,reaction energy / kcal/mol
bromo,16,8
cyano,16,8
ethynyl,20,13
propynyl,21,15
chloromethyl,22,17